Calculated barriers (electronic energies, gas phase; relative to separate molecules; closed-shell steps only)

{"reactant": "CC(S)(S)CC(O)S", "reactions_kj_mol": [{"product": "CC(S)(S)CC=S.O", "barrier": 154, "error": 2, "type": "loss of water"}, {"product": "CC(=S)CC(O)S.S", "barrier": 172, "error": 2, "type": "loss of hydrogen sulfide"}, {"product": "CC(S)(S)CC=O.S", "barrier": 193, "error": 2, "type": "loss of hydrogen sulfide"}, {"product": "C/C(S)=C/C(O)S.S", "barrier": 230, "error": 2, "type": "loss of hydrogen sulfide"}, {"product": "CC(S)(S)/C=C/S.O", "barrier": 289, "error": 2, "type": "loss of water"}, {"product": "CC(C)(S)S.OC=S", "barrier": 313, "error": 2}]}

{"reactant": "C/N=N\\[C@H]1O[C@@H]1OC", "reactions_kj_mol": [{"product": "C=N/N=C/C(O)OC", "barrier": 220, "error": 2}, {"product": "C=N/N=C/OCOC", "barrier": 264, "error": 2}]}

{"reactant": "C[Si](C)(O)NS.OC(Cl)=C=S", "reactions_kj_mol": [{"product": "C[Si@](O)(C[C@H](S)C(=O)Cl)NS", "barrier": 143, "error": 3}, {"product": "C[Si](O)(C/C(S)=C(/O)Cl)NS", "barrier": 294, "error": 3, "type": "addition"}]}

{"reactant": "NC1=NCC=C1O", "reactions_kj_mol": [{"product": "NC1=C(O)CC=N1", "barrier": 159, "error": 2, "type": "[1,5] hydrogen shift"}, {"product": "Nc1[nH]ccc1O", "barrier": 179, "error": 2, "type": "[1,5] hydrogen shift"}, {"product": "N=C1NCC=C1O", "barrier": 236, "error": 2, "type": "[1,3] hydrogen shift"}, {"product": "NC1=NCCC1=O", "barrier": 287, "error": 2, "type": "[1,3] hydrogen shift"}, {"product": "N=C=NC/C=C/O", "barrier": 430, "error": 2}, {"product": "NC1=[NH+]CC=C1[O-]", "barrier": 509, "error": 2, "type": "[1,4] hydrogen shift"}]}

{"reactant": "C=C(OC=S)C(C)O", "reactions_kj_mol": [{"product": "C=C1O[C@H](S)O[C@@H]1C", "barrier": 139, "error": 2}, {"product": "CC(O)C(=O)CC=S", "barrier": 206, "error": 2, "type": "[1,3] shift of a group"}, {"product": "C/C(O)=C1/CSCO1", "barrier": 217, "error": 9}, {"product": "C#CC(C)O.O=CS", "barrier": 231, "error": 2}, {"product": "C=C1OCSOC1C", "barrier": 323, "error": 3}, {"product": "C.C=C(C=O)OC=S", "barrier": 380, "error": 3, "type": "loss of methane"}]}

{"reactant": "COC1=C(CBr)C(S)P1", "reactions_kj_mol": [{"product": "COC(=P)/C(=C/S)CBr", "barrier": 79, "error": 3, "type": "ring opening"}, {"product": "COC(=P)/C(=C\\S)CBr", "barrier": 128, "error": 3, "type": "ring opening"}, {"product": "Br.C=C1C(OC)=PC1S", "barrier": 140, "error": 3, "type": "loss of hydrogen bromide"}, {"product": "COC1=P[C@H](S)[C@H]1CBr", "barrier": 196, "error": 3}, {"product": "C/[O+]=C1\\P[C@H]([S-])[C@H]1CBr", "barrier": 209, "error": 3, "type": "[1,3] hydrogen shift"}, {"product": "COC1=C(CBr)C=P1.S", "barrier": 219, "error": 3, "type": "loss of hydrogen sulfide"}]}

{"reactant": "[O-]/C(Br)=C1/C2O[S+]12", "reactions_kj_mol": [{"product": "[O-]/C=C1\\[S+]2OC12Br", "barrier": 105, "error": 2}, {"product": "O=CC(=S)C(=O)Br", "barrier": 105, "error": 9}]}

{"reactant": "C[C@]12CCN1[C@@H]2N", "reactions_kj_mol": [{"product": "CC1CCN=C1N", "barrier": 170, "error": 9}, {"product": "CC1(C=N)CCN1", "barrier": 221, "error": 2}, {"product": "CC1(CN)CC=N1", "barrier": 221, "error": 2}, {"product": "C=C.CC1=NC1N", "barrier": 244, "error": 9, "type": "retro-[2+2] cycloaddition"}]}

{"reactant": "C=C1C#CC=C1N", "reactions_kj_mol": [{"product": "C=C=C=C=C[C]N", "barrier": 181, "error": 2, "type": "ring opening"}, {"product": "CC1=C=C=CC1=N", "barrier": 239, "error": 2, "type": "[1,7] hydrogen shift"}, {"product": "C=C1C=C=CC1=N", "barrier": 323, "error": 3, "type": "[1,5] hydrogen shift"}]}

{"reactant": "CCC1CNC(C)=N1", "reactions_kj_mol": [{"product": "C=C1NCC(CC)N1", "barrier": 298, "error": 2, "type": "[1,3] hydrogen shift"}, {"product": "C=C.CC1N=CCN1", "barrier": 299, "error": 2, "type": "loss of ethylene"}, {"product": "C/C=C/CNC(C)=N", "barrier": 304, "error": 2}, {"product": "CCC1=[NH+][C-](C)NC1", "barrier": 333, "error": 2, "type": "[1,2] hydrogen shift"}, {"product": "CC.CC1=NCC=N1", "barrier": 340, "error": 2, "type": "loss of ethane"}, {"product": "CC/C(C)=N/C(C)=N", "barrier": 341, "error": 3}, {"product": "CC/C=N/C(C)=N\\C", "barrier": 438, "error": 2}]}

{"reactant": "C=C(OC(O)N=O)SC", "reactions_kj_mol": [{"product": "CSC(C)=O.O=CN=O", "barrier": 103, "error": 3}, {"product": "CSC(=O)CO/N=C\\O", "barrier": 109, "error": 3, "type": "[3,3] sigmatropic shift"}, {"product": "C=C(N=O)SC.O=CO", "barrier": 207, "error": 3, "type": "loss of formic acid"}, {"product": "C=C(O)SC.O=CN=O", "barrier": 211, "error": 3}]}

{"reactant": "N[C@H]1S[C@]2(O)CC=C12", "reactions_kj_mol": [{"product": "[NH3+]C([S-])C1=CCC1=O", "barrier": 45, "error": 3}, {"product": "NC(S)C1=CCC1=O", "barrier": 60, "error": 2}, {"product": "N=CC1=CCC1(O)S", "barrier": 61, "error": 9}, {"product": "C=CC1=C(O)SC1N", "barrier": 118, "error": 2, "type": "ring opening"}]}